Computed reactions, easiest found (gas phase, electronic energies; relative to separate molecules; products apart, ions in contact; closed-shell steps only; machine-learned potential)

O=C(Cl)C1NN1.OC1NCON1

| product | barrier (kcal/mol) | reaction energy (kcal/mol) |
|---|---|---|
| O[C@@H]1NCON1[C@@](O)(Cl)C1NN1 | 30.7 ± 0.8 | -7.1 ± 0.8 |
| O[C@@](Cl)(O[C@H]1NCON1)C1NN1 | 40.9 ± 0.8 | -7.0 ± 0.8 |

C=C(CS)CS.CC1(N=O)CO1

| product | barrier (kcal/mol) | reaction energy (kcal/mol) |
|---|---|---|
| C=C(CS)CSN(O)C1(C)CO1 | 40.3 ± 2.2 | -16.4 ± 0.9 |
| C/[O+]=C(\C)N=O.C=C(C[S-])CS | 62.4 ± 2.2 | +19.3 ± 2.2 |

C=NC(C)N=S.ClCC1=CS1

| product | barrier (kcal/mol) | reaction energy (kcal/mol) |
|---|---|---|
| C=N[C@@H](C)[N-]S[C@@H]1[S+]=C1CCl | 2.2 ± 2.1 | -13.7 ± 2.1 |

SC1=C2CC2=CO1

| product | barrier (kcal/mol) | reaction energy (kcal/mol) |
|---|---|---|
| C#CC(=C)C(=O)S | 26.7 ± 0.5 | -45.4 ± 0.5 |
| S=C1OC=C2CC12 | 44.6 ± 0.5 | -16.6 ± 0.5 |
| O/C=C1/CC1=C=S | 52.4 ± 0.5 | -17.4 ± 0.5 |

C=CN.N=C1CCC1=N

| product | barrier (kcal/mol) | reaction energy (kcal/mol) |
|---|---|---|
| N=CCC1(N)CCC1=N | 22.5 ± 0.6 | -22.6 ± 0.6 |
| NC1CNC2=C(CC2)N1 | 33.0 ± 0.6 | -20.2 ± 0.6 |
| N=C1CC=C1NCCN | 47.0 ± 0.6 | -14.1 ± 0.6 |

C=CC(=O)NCNC

| product | barrier (kcal/mol) | reaction energy (kcal/mol) |
|---|---|---|
| C=C/C([O-])=N/C[NH2+]C | 45.0 ± 0.6 | +32.0 ± 0.6 |
| CNCNC1=CCO1 | 62.1 ± 0.6 | +41.9 ± 0.6 |
| C=C=C(O)NCNC | 70.7 ± 0.6 | +43.9 ± 0.6 |

C[C@@H]1[C@H]2CCN1C2

| product | barrier (kcal/mol) | reaction energy (kcal/mol) |
|---|---|---|
| C=CC1CCNC1 | 73.9 ± 0.5 | -15.0 ± 0.5 |

C[C@@H](F)C[C@@](C)(O)N(C)N

| product | barrier (kcal/mol) | reaction energy (kcal/mol) |
|---|---|---|
| CC(=O)N(C)N.CC(C)F | 71.8 ± 0.7 | -3.7 ± 0.7 |
| C.CC(F)CC(=O)N(C)N | 79.3 ± 0.7 | -5.3 ± 0.7 |